Calculated start, saddle point and product (gas phase, electronic energies; ±0.7 kcal/mol)

C#CCCC(=S)CCO → C#CCCC1(S)CCO1

19
reactant, positions in Å
C 1.060 0.218 -0.109
C -0.248 0.397 -0.824
S 2.456 0.801 -0.700
C 1.005 -0.518 1.205
C 1.159 0.457 2.373
O 0.135 1.437 2.396
C -0.644 -0.904 -1.545
C -1.959 -0.787 -2.169
C -3.047 -0.662 -2.671
H -1.022 0.646 -0.095
H -0.171 1.199 -1.555
H 1.819 -1.240 1.255
H 0.053 -1.043 1.308
H 2.146 0.921 2.321
H 1.081 -0.089 3.310
H 0.374 2.136 1.783
H 0.103 -1.132 -2.305
H -0.654 -1.738 -0.842
H -4.003 -0.557 -3.118

19
transition state, 41.7 kcal/mol above the reactant
C 0.682 0.424 0.310
C -0.605 0.373 -0.462
S 2.122 1.101 -0.499
C 0.925 -0.665 1.374
C 1.037 0.438 2.418
O 0.600 1.488 1.468
C -0.494 -0.665 -1.582
C -1.759 -0.827 -2.294
C -2.817 -0.945 -2.858
H -1.428 0.112 0.206
H -0.803 1.356 -0.887
H 1.820 -1.253 1.210
H 0.062 -1.311 1.522
H 2.043 0.660 2.762
H 0.337 0.403 3.246
H 1.562 1.892 0.896
H 0.288 -0.355 -2.275
H -0.191 -1.630 -1.169
H -3.743 -1.053 -3.367

19
product, 8.6 kcal/mol relative to the reactant
C 0.627 0.450 0.557
C -0.586 0.438 -0.345
S 2.158 0.955 -0.296
C 0.918 -0.793 1.417
C 0.916 0.198 2.583
O 0.377 1.238 1.733
C -0.460 -0.548 -1.505
C -1.691 -0.622 -2.288
C -2.716 -0.663 -2.921
H -1.446 0.173 0.272
H -0.761 1.447 -0.724
H 1.841 -1.329 1.216
H 0.077 -1.483 1.431
H 1.910 0.464 2.941
H 0.255 -0.012 3.420
H 1.691 2.137 -0.715
H 0.367 -0.257 -2.151
H -0.223 -1.542 -1.119
H -3.613 -0.706 -3.487

Changing bonds at start, saddle and product (Å; atoms numbered as listed): O6-H16 0.96, 1.19, 2.92; C1-O6 2.93, 1.58, 1.44; S3-H16 3.50, 1.70, 1.34


N=C(CBr)[C@@H](O)N[C@H](O)C[SiH3] → N=C(CBr)C(N)O.O=CC[SiH3]

24
reactant, positions in Å
N 2.582 -2.354 0.908
C 1.411 -1.912 1.094
C 0.186 -2.679 1.511
Br 0.536 -4.539 1.900
C 1.173 -0.428 0.859
O 2.378 0.221 0.561
N 0.175 -0.278 -0.179
C -0.340 1.079 -0.283
O -1.267 1.297 0.764
C -0.960 1.301 -1.652
Si -1.981 2.875 -1.733
H 2.638 -3.355 1.085
H -0.244 -2.243 2.410
H -0.557 -2.650 0.721
H 0.747 0.013 1.764
H 3.048 -0.478 0.505
H 0.581 -0.560 -1.064
H 0.443 1.819 -0.105
H -1.929 0.602 0.697
H -0.172 1.344 -2.408
H -1.596 0.446 -1.903
H -2.243 3.191 -3.152
H -1.244 3.996 -1.121
H -3.276 2.702 -1.051

24
transition state, 43.0 kcal/mol above the reactant
N 2.416 -2.500 0.840
C 1.309 -1.955 1.118
C 0.107 -2.573 1.782
Br 0.416 -4.382 2.374
C 1.165 -0.486 0.742
O 2.334 0.006 0.187
N 0.048 -0.315 -0.189
C -0.529 1.144 -0.252
O -1.595 0.905 0.548
C -0.854 1.515 -1.685
Si -1.851 3.108 -1.722
H 2.445 -3.476 1.132
H -0.186 -1.992 2.653
H -0.735 -2.611 1.098
H 0.887 0.090 1.630
H 2.944 -0.749 0.142
H 0.242 -0.753 -1.087
H 0.248 1.806 0.160
H -1.014 -0.355 0.318
H 0.054 1.636 -2.282
H -1.466 0.724 -2.129
H -1.962 3.555 -3.128
H -1.131 4.148 -0.958
H -3.201 2.924 -1.171

24
product, 10.8 kcal/mol relative to the reactant
N 2.631 -2.630 1.098
C 1.459 -2.164 1.220
C 0.295 -2.774 1.951
Br 0.636 -4.556 2.613
C 1.149 -0.836 0.535
O 2.335 -0.164 0.246
N 0.371 -1.036 -0.679
C -0.925 1.566 -0.285
O -1.616 0.940 0.490
C -1.356 1.987 -1.645
Si -1.935 3.782 -1.643
H 2.723 -3.541 1.544
H 0.039 -2.163 2.814
H -0.575 -2.841 1.304
H 0.539 -0.218 1.198
H 3.039 -0.826 0.303
H 0.734 -1.809 -1.221
H 0.089 1.887 0.008
H -0.606 -1.191 -0.475
H -0.509 1.907 -2.328
H -2.173 1.353 -1.989
H -2.172 4.210 -3.034
H -0.897 4.636 -1.038
H -3.182 3.899 -0.867

Changing bonds at start, saddle and product (Å; atoms numbered as listed): N7-C8 1.46, 1.57, 2.93; O9-H19 0.96, 1.41, 2.55; N7-H19 2.44, 1.18, 1.01